Loss of carbon dioxide: 4 computed examples (electronic energies, gas phase; products apart, ions in contact; closed-shell steps only; from a machine-learned potential)

(barrier, reaction energy; kcal/mol)
- CN1OC12OC(=O)N2C → CN1C(=O)N1C.O=C=O: 34 ± 2, -25 ± 1
- C=CN(C)C(C)C(=O)O → C=CN(C)CC.O=C=O: 76 ± 1, -6 ± 1
- Cc1ccc(OC=O)o1 → Cc1ccco1.O=C=O: 88 ± 1, -22 ± 1
- O=C(O)CC/C(O)=[O+]/CF → CC/C(O)=[O+]/CF.O=C=O: 95 ± 1, -1 ± 1